Hydrogen shift, calculated reaction energy and barrier (gas phase, electronic energies; closed-shell steps only; from a machine-learned potential)

reaction energy, barrier in kcal/mol
B[C@H]1C(CC)=C[C@@H]2N[C@H]12 | [BH2-]=C1C(CC)=C[C@@H]2[NH2+][C@H]12 | 11.3 ± 0.6 | 43.5 ± 0.6
CC#CC1CCCN1 | CC#CC1C[CH-]C[NH2+]1 | 71.6 ± 0.6 | 77.4 ± 0.6
S=C1C=CSCC1 | [S-]C1=CC[SH+]C=C1 | 59.6 ± 0.5 | 65.0 ± 0.5
C1C[C@H]2CN[C@H]2N1 | C1C[C-]2C[NH2+]C2N1 | 67.6 ± 0.5 | 88.7 ± 0.5
[O-]OCc1ccncc1 | OOCc1c[c-]ncc1 | 34.9 ± 0.7 | 75.3 ± 0.7
C=NC1=NNCC1 | C=NC1=CC[NH2+][N-]1 | 38.7 ± 0.5 | 60.8 ± 0.5
[O-]OCc1ccco1 | OOCc1cc[c-]o1 | 15.3 ± 0.4 | 65.2 ± 0.3
[O-]OCc1ccco1 | OOCc1c[c-]co1 | 21.1 ± 0.3 | 73.1 ± 0.3
[SiH3]CC1=CNCO1 | [SiH3]CC1[CH-][NH+]=CO1 | 36.2 ± 0.5 | 65.2 ± 0.5
FC1=C[SiH](Br)CBS1 | FC1=C[SiH](Br)C=[BH-][SH+]1 | 47.4 ± 0.6 | 63.3 ± 0.6
C=C1NCCN=C1N | C=C1[NH2+]CC=N[C-]1N | 57.8 ± 0.6 | 71.3 ± 0.6
CC(Cl)=C=C1COC(C)[SiH2]1 | C/C(Cl)=[C-]/C1=[SiH]C(C)[OH+]C1 | 62.2 ± 0.7 | 68.4 ± 0.7